Calculated relative energies of isomers, eV (gas phase, no zero-point energy; best shapes found; machine-learned potential)

CC=C1NC(C)(C#N)N1  0.00
C/C=C([NH-])/[NH+]=C(\C)C#N  1.02 ± 0.09
C/C=C([NH-])\[NH+]=C(\C)C#N  1.22 ± 0.09
C/C=C([NH-])\[NH+]=C(/C)C#N  1.31 ± 0.09

CC(CC=O)C(F)(F)F  0.00
CC(/C=C\O)C(F)(F)F  0.37 ± 0.03
CC(/C=C/O)C(F)(F)F  0.38 ± 0.03
CC(F)(F)C(F)CC=O  0.49 ± 0.03

CON1C(=O)[C@H](N)[C@@H](C)[C@@H]1C  0.00
CON1C(O)=C(N)[C@@H](C)[C@@H]1C  0.86 ± 0.03
CCC(C)N(OC)C(=O)C=N  0.93 ± 0.03

CC(Br)CSC=O  0.00
C[C@H]1CS[C@H](Br)O1  0.21 ± 0.02
C/C=C/SC(O)Br  0.79 ± 0.02

CC(CC=O)c1cccs1  0.00
CC1=C2SC=C[C@H]2[C@@H](O)C1  0.45 ± 0.03
C[C@H]1C=CO[C@]12CC=CS2  0.75 ± 0.03
C=COC1C=CS/C1=C\C  1.56 ± 0.03
CC(=C=C/C=C\S)CC=O  2.04 ± 0.03

C=C(C)/N=C(\C)S  0.00
C=N/C(C)=C(/C)S  0.22 ± 0.02
CC1=NCC1(C)S  0.30 ± 0.02
CC(=S)N1CC1C  0.42 ± 0.02
CC(=S)C1(C)CN1  0.47 ± 0.02
C=C1CNC1(C)S  0.76 ± 0.02
C[C@@]1(S)N2C[C@@]21C  1.26 ± 0.02

COC(=O)C1CCO[SiH2]C1  0.00
CO[C@H]1O[C@H]2C[C@@H]1C[SiH2]O2  0.46 ± 0.03
CO[C@H]1O[SiH2]C[C@H]1CC=O  0.86 ± 0.03
CO[SiH2]CC(C=O)CC=O  1.08 ± 0.03
COC(=O)C(C[SiH3])CC=O  1.69 ± 0.03
COC(=O)C(/C=C/O)C[SiH3]  2.11 ± 0.03
COC1=C(C[SiH3])CC(O)O1  2.54 ± 0.03

O=C1CCC[C@H]2SC=C[C@H]12  0.00
O=CCCCc1cccs1  0.08 ± 0.03
O[C@H]1CCC=C2SC=C[C@H]21  0.40 ± 0.03
O/C=C/CCc1cccs1  0.46 ± 0.03
C1=COC2(CC=CS2)CC1  0.63 ± 0.03
O=C[C@H]1CC[C@]12C=CCS2  1.11 ± 0.03
O=CC[C@H]1C[C@@]12C=CCS2  1.37 ± 0.03
C1=C[C@]23CCC[C@H](O2)[C@H]1S3  3.19 ± 0.03

COc1ccc(CCCC=O)cc1  0.00
COC1=C[C@H]2OC=CCC[C@@H]2C=C1  1.44 ± 0.03
COC1=C[C@H]2O[C@@H]3CCCC2=C[C@H]13  2.18 ± 0.02

CCC[C@H]1S[C@@H]1C  0.00
C/C=C/CC(C)S  0.18 ± 0.02
C/C=C/C(S)CC  0.21 ± 0.02
CC/C=C\C(C)S  0.26 ± 0.02
CC[C@H]1[C@H](C)[C@H]1S  0.51 ± 0.02